Computed barriers and reaction energies (gas phase, electronic energies; relative to separate molecules; from a machine-learned potential)

reactant: BrN1ON[C:3]1=[O:2].Cl/C=N\C[OH:1]
product: Cl/C=N\C[O:1][C:3]1([OH:2])NON1Br
bonds: broken O1-H4; formed O1-C3, H4-O2
barrier: 36.8 ± 0.8 kcal/mol
reaction energy: -5.1 ± 0.8 kcal/mol

reactant: Cl/C=N\C[OH:1].O=[C:2]1NO[N:3]1Br
product: O=[C:2](NO[NH:3]Br)[O:1]C/N=C\Cl
bonds: broken O1-H4, C2-N3; formed O1-C2, H4-N3
barrier: 38.0 ± 0.8 kcal/mol
reaction energy: -30.8 ± 0.8 kcal/mol

---

reactant: C[C@H](C#N)[C@H:1]1C=C[C:2]1=O
product: CC(C#N)/[CH:1]=C/C=[C:2]=O
bonds: broken C1-C2
barrier: 28.4 ± 0.6 kcal/mol
reaction energy: -2.4 ± 0.6 kcal/mol

reactant: C[C@H:1](C#[N:2])[C@H:3]1C=[CH:4]C1=O
product: C[CH:1]=C=[N:2][CH:4]1C=[CH:3]C1=O
bonds: broken C1-C3; formed N2-C4
barrier: 55.5 ± 0.6 kcal/mol
reaction energy: +32.6 ± 0.6 kcal/mol

reactant: C[C@H](C#N)[C@H:1]1C=C[C:2]1=[O:3]
product: C[C@H](C#N)[C@:1]12C=C[C@H:2]1[O:3]2
bonds: broken C1-H4; formed C1-O3, C2-H4
barrier: 89.0 ± 2.1 kcal/mol
reaction energy: +45.5 ± 0.6 kcal/mol

---

reactant: C=N/N=C1\SC[CH:1]([OH:2])[O:3]C1=[O:4]
product: C=N/N=C(\SC[CH:1]=[O:2])C(=[O:3])[OH:4]
bonds: broken C1-O3, O2-H5; formed O4-H5
barrier: 36.2 ± 0.8 kcal/mol
reaction energy: +3.0 ± 0.8 kcal/mol

reactant: C=N/N=C1\S[CH2:1][CH:2](O)[O:3]C1=[O:4]
product: C=N/N=C(\S/[CH:1]=[CH:2]\O)C(=[O:3])[OH:4]
bonds: broken C1-H5, C2-O3; formed O4-H5
barrier: 50.8 ± 0.8 kcal/mol
reaction energy: +4.5 ± 0.8 kcal/mol

reactant: C=N/[N:1]=C1\SC[CH:2]([OH:3])[O:4]C1=O
product: C=N/[NH+:1]=C(\SC[CH:2]=[O:3])C([O-])=[O:4]
bonds: broken C2-O4, O3-H5; formed N1-H5
barrier: 55.7 ± 0.8 kcal/mol
reaction energy: +12.5 ± 0.8 kcal/mol

reactant: C=N/N=C1\SC[CH:1](O)[O:2][C:3]1=O
product: C=N/N=C(\SC[C:1](O)=[O:2])[CH:3]=O
bonds: broken C1-H4, O2-C3; formed C3-H4
barrier: 62.0 ± 0.8 kcal/mol
reaction energy: -1.3 ± 0.8 kcal/mol